Calculated reactions (gas phase, no zero-point energy; closed-shell steps only; machine-learned potential, ±0.4 kcal/mol)

reactant: C[CH2:1]C(SN)=[NH:2]
product: C/[CH:1]=C(/SN)[NH2:2]
bonds: broken C1–H3; formed N2–H3
reaction energy: +7.9 kcal/mol
barrier: 70.5 kcal/mol

reactant: NS[C:2](C[CH3:1])=[NH:3]
product: NS[C:2]1([NH2:3])C[CH2:1]1
bonds: broken C1–H4; formed C1–C2, N3–H4
reaction energy: +17.9 kcal/mol
barrier: 76.0 kcal/mol

reactant: C[CH2:1][C:2](=N)[S:3][NH2:4]
product: C[CH2:1][S:3][C:2](=N)[NH2:4]
bonds: broken C1–C2, S3–N4; formed C1–S3, C2–N4
reaction energy: -9.9 kcal/mol
barrier: 86.1 kcal/mol

reactant: NSC([CH2:2][CH3:1])=[NH:3]
product: NSC(=[CH2:2])[NH:3][CH3:1]
bonds: broken C1–C2; formed C1–N3
reaction energy: +14.7 kcal/mol
barrier: 97.4 kcal/mol